Lowest calculated barriers found (gas phase, electronic energies; relative to separate molecules; products apart, ions in contact)

Reactant: CC1C(=S)C(F)=C1Br
Product: C/C=C(\Br)C(F)=C=S
Barrier: 1.29 ± 0.02 eV
Reaction energy: 0.33 ± 0.02 eV

Reactant: CC1C(=S)C(F)=C1Br
Product: C/C=C(/Br)C(F)=C=S
Barrier: 1.42 ± 0.02 eV
Reaction energy: 0.43 ± 0.02 eV

Reactant: CC1C(=S)C(F)=C1Br
Product: C[C@H]1[C@]2(Br)[C@@]3(F)S[C@@]132
Barrier: 2.95 ± 0.03 eV
Reaction energy: 2.93 ± 0.03 eV

Reactant: CC1C(=S)C(F)=C1Br
Product: C=C/C(Br)=C(/F)C=S
Barrier: 3.26 ± 0.09 eV
Reaction energy: -0.06 ± 0.02 eV

Reactant: CC1C(=S)C(F)=C1Br
Product: CC1=C(S)C(F)=C1Br
Barrier: 3.45 ± 0.02 eV
Reaction energy: 1.69 ± 0.03 eV

Reactant: CC1C(=S)C(F)=C1Br
Product: C[C@]12C(=S)[C@@]1(F)[C@@H]2Br
Barrier: 3.62 ± 0.09 eV
Reaction energy: 0.98 ± 0.02 eV

---

Reactant: CC1(C(Br)/N=C/N)CC1
Product: CC1(C(Br)NC=N)CC1
Barrier: 2.15 ± 0.03 eV
Reaction energy: 0.12 ± 0.03 eV

Reactant: CC1(C(Br)/N=C/N)CC1
Product: C=C(C)CC(N)/N=C\Br
Barrier: 2.85 ± 0.03 eV
Reaction energy: 0.18 ± 0.03 eV

Reactant: CC1(C(Br)/N=C/N)CC1
Product: C=C1CC1.NC/N=C\Br
Barrier: 3.41 ± 0.03 eV
Reaction energy: 2.18 ± 0.03 eV

Reactant: CC1(C(Br)/N=C/N)CC1
Product: CC1=CC1.NC/N=C/Br
Barrier: 3.71 ± 0.03 eV
Reaction energy: 2.88 ± 0.03 eV

---

Reactant: NC1=CC(=O)NC1=O.NN
Product: NC1=CC(=O)N=C1O.NN
Barrier: 0.66 ± 0.03 eV
Reaction energy: 0.97 ± 0.03 eV

Reactant: NC1=CC(=O)NC1=O.NN
Product: N=[NH2+].NC1=C([O-])NC(=O)C1
Barrier: 1.40 ± 0.03 eV
Reaction energy: 1.30 ± 0.03 eV

Reactant: NC1=CC(=O)NC1=O.NN
Product: NNC1(O)NC(=O)C=C1N
Barrier: 1.52 ± 0.03 eV
Reaction energy: -0.16 ± 0.03 eV

---

Reactant: CN=C=N.CNC
Product: C/N=C(\[NH-])[NH+](C)C
Barrier: 0.52 ± 0.02 eV
Reaction energy: -0.01 ± 0.02 eV

Reactant: CN=C=N.CNC
Product: C/N=C(/N)CNC
Barrier: 3.37 ± 0.02 eV
Reaction energy: -1.02 ± 0.02 eV

---

Reactant: C=C=C1CNN1C=C
Product: C1#CCN/N=C/CC1
Barrier: 1.19 ± 0.02 eV
Reaction energy: -0.68 ± 0.02 eV

Reactant: C=C=C1CNN1C=C
Product: C=C1CC=[N+]2NC[C-]12
Barrier: 1.32 ± 0.02 eV
Reaction energy: 0.29 ± 0.03 eV

Reactant: C=C=C1CNN1C=C
Product: C=C=NNCC#CC
Barrier: 2.50 ± 0.03 eV
Reaction energy: -0.28 ± 0.02 eV

---

Reactant: C1=CCC=C1.COCCN=C=N
Product: COCC/N=C(/N)C1C=CC=C1
Barrier: 1.28 ± 0.04 eV
Reaction energy: -0.96 ± 0.04 eV

Reactant: C1=CCC=C1.COCCN=C=N
Product: COCCN(C#N)C1CC=CC1
Barrier: 1.50 ± 0.04 eV
Reaction energy: -0.82 ± 0.04 eV

Reactant: C1=CCC=C1.COCCN=C=N
Product: COCCN=C=NC1CC=CC1
Barrier: 2.47 ± 0.04 eV
Reaction energy: -0.64 ± 0.04 eV

Reactant: C1=CCC=C1.COCCN=C=N
Product: COC[C@H](N=C=N)[C@H]1C=CCC1
Barrier: 3.73 ± 0.04 eV
Reaction energy: -0.91 ± 0.04 eV

Reactant: C1=CCC=C1.COCCN=C=N
Product: N=C=NCCOCC1CC=CC1
Barrier: 3.85 ± 0.04 eV
Reaction energy: -0.96 ± 0.04 eV

Reactant: C1=CCC=C1.COCCN=C=N
Product: COCCNC(=N)C1C=C=CC1
Barrier: 4.19 ± 0.04 eV
Reaction energy: 1.78 ± 0.09 eV

---

Reactant: C1=CCC=C1.CSCN=C=N
Product: CSCNC(=N)C1C=CC=C1
Barrier: 1.42 ± 0.03 eV
Reaction energy: -1.02 ± 0.03 eV

Reactant: C1=CCC=C1.CSCN=C=N
Product: CS[C@H](N=C=N)[C@H]1C=CCC1
Barrier: 2.11 ± 0.09 eV
Reaction energy: -0.89 ± 0.03 eV

---

Reactant: C=CC=C.O=C1C=C(CO)C(=O)N1
Product: O=C1NC(=O)[C@]2(CO)CC=CC[C@H]12
Barrier: 0.78 ± 0.04 eV
Reaction energy: -1.99 ± 0.04 eV

Reactant: C=CC=C.O=C1C=C(CO)C(=O)N1
Product: O=C1NC2(C=C1CO)CC=CCO2
Barrier: 1.70 ± 0.04 eV
Reaction energy: -0.56 ± 0.04 eV

Reactant: C=CC=C.O=C1C=C(CO)C(=O)N1
Product: C=C[C@H]1COC2=C(CO)[C@H]1C(=O)N2
Barrier: 3.11 ± 0.04 eV
Reaction energy: 2.47 ± 0.04 eV

---

Reactant: C=N[C@H](C)[C@@H](O)OC
Product: C=NC(C)C=O.CO
Barrier: 1.92 ± 0.02 eV
Reaction energy: 0.68 ± 0.02 eV

Reactant: C=N[C@H](C)[C@@H](O)OC
Product: C/C=N/C.COC=O
Barrier: 2.11 ± 0.02 eV
Reaction energy: -0.08 ± 0.02 eV

Reactant: C=N[C@H](C)[C@@H](O)OC
Product: C=N/C(C)=C\OC.O
Barrier: 3.20 ± 0.02 eV
Reaction energy: 0.75 ± 0.02 eV

---

Reactant: C=CCC1=CC(=O)NC1=O.Oc1ccccc1
Product: C=CC[C@H]1C(=O)NC(=O)[C@@H]1[C@H]1C=CC=CC1=O
Barrier: 1.46 ± 0.05 eV
Reaction energy: -0.22 ± 0.05 eV

---

Reactant: O=CC1=CN=C=C2NOC21
Product: N=C=C=NC=C(C=O)C=O
Barrier: 0.46 ± 0.03 eV
Reaction energy: -2.55 ± 0.03 eV

Reactant: O=CC1=CN=C=C2NOC21
Product: O=Cc1cnc#c[nH]oc1
Barrier: 0.52 ± 0.03 eV
Reaction energy: -0.69 ± 0.03 eV

Reactant: O=CC1=CN=C=C2NOC21
Product: O=CC1=CC(N[O-])=C=[N+]=C1
Barrier: 0.79 ± 0.09 eV
Reaction energy: -1.82 ± 0.09 eV

---

Reactant: C#N.CC(C)C1=CC(=O)NC1=O
Product: CC(C)=C1C(=O)NC(=O)C1C=N
Barrier: 1.52 ± 0.04 eV
Reaction energy: -0.49 ± 0.04 eV

Reactant: C#N.CC(C)C1=CC(=O)NC1=O
Product: CC(C)C1=C=C(OC=N)NC1=O
Barrier: 2.88 ± 0.04 eV
Reaction energy: 2.76 ± 0.04 eV

Reactant: C#N.CC(C)C1=CC(=O)NC1=O
Product: CC(C)C12C=C(NC1=O)OC=N2
Barrier: 3.15 ± 0.04 eV
Reaction energy: 2.83 ± 0.04 eV

Reactant: C#N.CC(C)C1=CC(=O)NC1=O
Product: CC(C)C1=C2NC(=O)C1N=CO2
Barrier: 3.43 ± 0.04 eV
Reaction energy: 2.95 ± 0.04 eV